Lowest calculated barriers found (gas phase, no zero-point energy; products apart; ±2 kJ/mol)

C=CC(C)(C)C(O)Cl

| product | barrier (kJ/mol) | reaction energy (kJ/mol) |
|---|---|---|
| C=CC(C)(C)C=O.Cl | 139 | 50 |
| CC=C(C)C.O=CCl | 169 | 47 |
| CC1(C)CCOC1Cl | 318 | -42 |
| C=CC(C)C.O=CCl | 381 | 60 |